Loss of ethane: 7 computed examples (gas phase, no zero-point energy; products apart; closed-shell steps only)

barrier, reaction energy in kcal/mol
CCC(C)(S)OCCN | CC.CC(=S)OCCN | 77.1 ± 0.6 | 6.2 ± 0.7
CCC(C)(CC)C(C)C=S | CC.CC/C(C)=C(\C)C=S | 89.9 ± 0.7 | 12.7 ± 0.7
CCC(N)N(C)N | CC.CN(N)C=N | 95.5 ± 0.5 | 11.9 ± 0.5
CC[C@H]1C[C@H](CC)C1C | CC.CC[C@H]1C=C[C@@H]1C | 96.1 ± 2.0 | 27.4 ± 0.4
BCONCC(C)(N)CC | BCONCC(C)=N.CC | 103.4 ± 0.7 | 16.0 ± 0.7
CC[C@@]1(NP)C[C@H](F)C1 | CC.FC1CC(=NP)C1 | 103.7 ± 0.6 | 19.9 ± 0.6
CCC1(CCl)CN1 | CC.ClCC1=NC1 | 109.8 ± 0.5 | 32.8 ± 0.5